Isomers, calculated energies in kcal/mol (gas phase, no zero-point energy; best shapes found; from a machine-learned potential, ±0.6 kcal/mol)

C=CNCCC(C)=O < CC1CCC=NCO1 < C=C1CCCNCO1 < C=CNCOC(=C)C
0.0, 3.7, 5.9, 17.6

---

CC1C(=N)CNC1=O < CCC(=O)NCC#N < CC/C(O)=N\CC#N < C/C=C1/NCC(=N)O1 < C/C=C(\O)NCC#N < CCC(=O)N1CC1=N
0.0, 3.5, 15.3, 23.8, 27.8, 42.5

---

C=C(C)C1=CCC(S)S1 < C=C(C)/C(=C/C)SC=S < C=C(C)/C(S)=C/CC=S < C=C(C)[C-]1CCC2S[S+]12
0.0, 13.8, 20.3, 20.7

---

C=C=C1O[SiH2]N=C1OC < C=C1[SiH2]N=C(OC)C1=O < C#CC1O[SiH2]N=C1OC < C#CC1=C(OC)N[SiH2]O1 < C#CC(=O)/C(=N\[SiH3])OC < C#C/C(O)=C(/N=[SiH2])OC
0.0, 1.7, 5.3, 18.0, 43.5, 73.3